Computed reactions, easiest found (electronic energies, gas phase; relative to separate molecules; closed-shell steps only; from a machine-learned potential)

Reactions of N[C@H]1[C@@H]2CC[C@H]1O2

| product | barrier (eV) | reaction energy (eV) |
|---|---|---|
| N/C=C/CCC=O | 2.25 ± 0.09 | -0.64 ± 0.02 |
| N[C@@H]1C=CC[C@@H]1O | 2.87 ± 0.03 | -0.88 ± 0.02 |
| N=CC1CC[CH-][OH+]1 | 3.16 ± 0.02 | 2.77 ± 0.02 |


Reactions of N#C[C@@]12CC[C@@H]1CCO2

| product | barrier (eV) | reaction energy (eV) |
|---|---|---|
| N#CC1=CCC1CCO | 3.20 ± 0.03 | 0.47 ± 0.03 |
| N=C=C1CCC1CC=O | 3.41 ± 0.03 | 1.17 ± 0.03 |
| C=C[C@H]1CC[C@]1(O)C#N | 3.48 ± 0.03 | 0.37 ± 0.03 |
| N=C=C1CCC=CCO1 | 3.60 ± 0.03 | 1.26 ± 0.03 |


Reactions of CC1C=CN1C.NC(N)F

| product | barrier (eV) | reaction energy (eV) |
|---|---|---|
| C[C@@H]1C[C@H](N[C@@H](N)F)N1C | 2.18 ± 0.03 | -1.24 ± 0.03 |


Reactions of C/C(N)=C\CS.CC1=C(Cl)PN1

| product | barrier (eV) | reaction energy (eV) |
|---|---|---|
| CC(=N)[C@@H](CS)[C@@]1(C)NP[C@@H]1Cl | 1.51 ± 0.04 | -1.00 ± 0.04 |
| C[C@@H]1NP[C@@]1(Cl)[C@](C)(N)/C=C/S | 1.63 ± 0.04 | -0.74 ± 0.04 |
| CC1=C(Cl)P([C@@H](CS)[C@H](C)N)N1 | 1.85 ± 0.05 | -0.92 ± 0.04 |